Lowest calculated barriers found (gas phase, no zero-point energy; reactants and products apart; closed-shell steps only)

reactant: O.O=C=CCC(F)(F)F
product: OC(O)=CCC(F)(F)F
barrier: 34 ± 1 kcal/mol
reaction energy: -14 ± 1 kcal/mol

reactant: O.O=C=CCC(F)(F)F
product: O=C(O)CCC(F)(F)F
barrier: 40 ± 1 kcal/mol
reaction energy: -39 ± 1 kcal/mol


reactant: N#CCC=C=O.O
product: N#CCC=C(O)O
barrier: 31 ± 1 kcal/mol
reaction energy: -15 ± 1 kcal/mol

reactant: N#CCC=C=O.O
product: C=CC(=O)O.[C-]#[NH+]
barrier: 39 ± 1 kcal/mol
reaction energy: +5 ± 1 kcal/mol

reactant: N#CCC=C=O.O
product: N#CCCC(=O)O
barrier: 39 ± 1 kcal/mol
reaction energy: -41 ± 1 kcal/mol

reactant: N#CCC=C=O.O
product: N=C(O)CC=C=O
barrier: 55 ± 1 kcal/mol
reaction energy: -10 ± 1 kcal/mol

reactant: N#CCC=C=O.O
product: N#CCC(O)[C]O
barrier: 62 ± 1 kcal/mol
reaction energy: +34 ± 1 kcal/mol


reactant: N#CCC(=O)C=O
product: N#C/C=C1/OC1O
barrier: 51 ± 1 kcal/mol
reaction energy: +28 ± 1 kcal/mol

reactant: N#CCC(=O)C=O
product: N#CC[C]O.[C-]#[O+]
barrier: 62 ± 1 kcal/mol
reaction energy: +48 ± 1 kcal/mol

reactant: N#CCC(=O)C=O
product: N#C/C=C(/O)C=O
barrier: 66 ± 1 kcal/mol
reaction energy: -4 ± 1 kcal/mol

reactant: N#CCC(=O)C=O
product: C=C=NC(=O)C=O
barrier: 66 ± 1 kcal/mol
reaction energy: +22 ± 1 kcal/mol

reactant: N#CCC(=O)C=O
product: N#C/C=C(\O)C=O
barrier: 69 ± 1 kcal/mol
reaction energy: -4 ± 1 kcal/mol

reactant: N#CCC(=O)C=O
product: O=CC(=O)C1C=N1
barrier: 78 ± 2 kcal/mol
reaction energy: +39 ± 1 kcal/mol


reactant: Nc1ccc(C(=O)C(=O)Br)cc1
product: N=C1C=CC(C(=O)C(=O)Br)=CC1
barrier: 81 ± 1 kcal/mol
reaction energy: +30 ± 1 kcal/mol


reactant: CCC(=O)C=O
product: CCC=O.[C-]#[O+]
barrier: 62 ± 1 kcal/mol
reaction energy: +1 ± 1 kcal/mol

reactant: CCC(=O)C=O
product: C/C=C1/OC1O
barrier: 64 ± 1 kcal/mol
reaction energy: +34 ± 1 kcal/mol

reactant: CCC(=O)C=O
product: CC[C]O.[C-]#[O+]
barrier: 64 ± 1 kcal/mol
reaction energy: +53 ± 1 kcal/mol

reactant: CCC(=O)C=O
product: C/C=C(/O)C=O
barrier: 72 ± 1 kcal/mol
reaction energy: +3 ± 1 kcal/mol

reactant: CCC(=O)C=O
product: C/C=C(\O)C=O
barrier: 76 ± 1 kcal/mol
reaction energy: -1 ± 1 kcal/mol

reactant: CCC(=O)C=O
product: C=C.O=CC=O
barrier: 80 ± 1 kcal/mol
reaction energy: +35 ± 1 kcal/mol

reactant: CCC(=O)C=O
product: C=C(C=O)OC
barrier: 95 ± 1 kcal/mol
reaction energy: +18 ± 1 kcal/mol

reactant: CCC(=O)C=O
product: O=C1CCC1=O.[H][H]
barrier: 98 ± 1 kcal/mol
reaction energy: +37 ± 1 kcal/mol


reactant: O=C(S)C(=O)c1ccco1
product: O=C(C(O)=S)c1ccco1
barrier: 36 ± 1 kcal/mol
reaction energy: +3 ± 1 kcal/mol

reactant: O=C(S)C(=O)c1ccco1
product: O=C=S.O=Cc1ccco1
barrier: 73 ± 1 kcal/mol
reaction energy: -6 ± 1 kcal/mol